Calculated relative energies of isomers, kcal/mol (gas phase, no zero-point energy; best shapes found; ±0.7 kcal/mol)

C=C/C(CCC)=N\C=C/Cl  0
CCCC1=CCN1/C=C\Cl  15
CCC=C=CC/N=C/CCl  15
CCC[C@@]12C=CN1[C@@H]2CCl  32

C[C@@H]1CN=CC[C@@H]1CCN  0
C[C@@H]1CCN/C=N\C[C@H]1C  2
C=C(C)C(CC=N)CCN  14
C=CNCC(C)/C=C/CN  20